Loss of chloromethane, calculated (electronic energies, gas phase; products apart; closed-shell steps only)

reaction energy in kJ/mol
S/C=C\CCCl>>C=CC=S.CCl  86 ± 2
O=C(CCl)CCCO>>CCl.O=C1CCCO1  -17 ± 2
FC/C=C\CCCl>>C=C/C=C/F.CCl  85 ± 2
NCCC(=O)CCl>>CCl.O=C1CCN1  49 ± 2
C/C=C(\Br)C(O)N(C)CCl>>C=NC(O)/C(Br)=C/C.CCl  88 ± 3
CC(=O)NC(=O)CCl>>CC(=O)N=C=O.CCl  79 ± 2
O=CCCCl>>C=C=O.CCl  92 ± 2
CC(=O)CCl>>C=C=O.CCl  109 ± 1